Lowest calculated barriers found (gas phase, no zero-point energy; reactants and products apart; closed-shell steps only; from a machine-learned potential)

product, barrier, reaction energy (kJ/mol)

**CN1CCB1O.N=C=C(O)F**
CN1CCB1O.O=CF.[C-]#[NH+]	149 ± 3	-68 ± 3
CCN(C)B(O)N=C=C(O)F	177 ± 3	-184 ± 3
CN1CCB1OC(=N)C(O)F	182 ± 3	-206 ± 3  (addition)
CN1CCC(F)(C=N)OB1O	258 ± 3	-423 ± 3

---

**C/C=C(/CC)SC(C)(C)F**
C=C(C)F.CCC(=S)CC	216 ± 3	+93 ± 3
C=C(C)S/C(=C\C)CC.F	217 ± 3	+64 ± 3  (loss of hydrogen fluoride)
C=CC(=S)CC.CC(C)F	287 ± 9	+84 ± 3
C/C=C(\S)CC.C=C(C)F	295 ± 3	+100 ± 3
CCC1(CC)CC(C)(F)S1	409 ± 3	-21 ± 3

---

**BrCP1C=C=COC1**
C#CC=O.C=PCBr	133 ± 2	+59 ± 2  (retro-[4+2] cycloaddition)
C#C/C=P/CBr.C=O	146 ± 2	+54 ± 2  (retro-[4+2] cycloaddition)
C#CCP(C=O)CBr	215 ± 2	-72 ± 2
BrP1C=C=COCC1	237 ± 2	-121 ± 2
C=C=CP(C=O)CBr	275 ± 2	-76 ± 2

---

**C=C1O[C@@H](O)C[C@]1(C)O**
CC(=O)C(C)(O)CC=O	192 ± 2	-28 ± 2
C=C(O)C(C)(O)CC=O	203 ± 2	+17 ± 2
CC(=O)C(C)(O)/C=C/O	282 ± 2	+10 ± 2
C=C1OC=CC1(C)O.O	294 ± 2	+78 ± 2  (loss of water)

---

**C=C1C[C@@H](N)[C@@H]1N=C=CC**
C[C@@H](C#N)CC1=C[C@H](N)C1	100 ± 3	-119 ± 3  ([3,3] sigmatropic shift)
C=C(C)C(C=N)N=C=CC	182 ± 3	-35 ± 3
C=C(/C=N/C=C/C)CC=N	214 ± 3	-80 ± 3
C#CCC(N)/C=N/C=C/C	225 ± 3	-6 ± 3
C=C(CC=N)CN=C=CC	358 ± 3	-29 ± 3

---

**O/C(Cl)=C\C(F)Cl**
Cl.O=C(Cl)/C=C/F	76 ± 2	-2 ± 2  (loss of hydrogen chloride)
F.O=C(Cl)/C=C/Cl	102 ± 2	-22 ± 2  (loss of hydrogen fluoride)
F.O=C(Cl)/C=C\Cl	126 ± 2	-10 ± 2  (loss of hydrogen fluoride)
Cl.O=C=CC(F)Cl	214 ± 2	+43 ± 2  (loss of hydrogen chloride)
O=C(Cl)/C=C(\F)Cl.[H][H]	265 ± 2	+91 ± 2  (loss of hydrogen)

---

**C=NC(F)(CSC)CSCF**
C=N/C(=C/SC)CSCF.F	194 ± 3	+69 ± 3  (loss of hydrogen fluoride)
C=N/C(=C\SC)CSCF.F	197 ± 3	+69 ± 3  (loss of hydrogen fluoride)
C=N/C(=C\SCF)CSC.F	209 ± 3	+75 ± 3  (loss of hydrogen fluoride)
C=S.CSC/C(F)=N/CCF	429 ± 3	+94 ± 3

---

**CC1(C)ON=C1NO**
C=C(C)/C(=N\O)NO	258 ± 2	-35 ± 2

---

**C#CN1CSBC(OS)=N1**
C#C[N+]1=CS[BH2-]C(OS)=N1	165 ± 3	+52 ± 3  (hydrogen shift)

---

**C[SiH2][C@@](O)(OCO)[C@H](N)S**
C[SiH2][C@@](O)(OCO)[C@H]([NH3+])[S-]	127 ± 3	+46 ± 3  ([1,3] hydrogen shift)
C[SiH2]C(=O)C(N)S.OCO	193 ± 3	+37 ± 3
C[SiH2]C(O)(C=N)OCO.S	196 ± 3	+65 ± 3  (loss of hydrogen sulfide)
C=O.C[SiH2]C(O)(O)C(N)S	197 ± 3	+50 ± 3  (loss of formaldehyde)
C/[SiH]=C(\OCO)C(N)S.O	284 ± 3	+164 ± 3  (loss of water)
C/[SiH]=C(\O)C(N)S.OCO	289 ± 3	+156 ± 3

---

**CO/N=C1\CNC(=O)O1**
CO/N=C1\CN=C(O)O1	244 ± 3	+63 ± 3  ([1,3] hydrogen shift)
CO/N=C(/O)CN=C=O	288 ± 3	+45 ± 3

---

**CC1C(O)=C1S.C[C@@H]1CC[C@@H]1P**
C[C@@H]1CC[C@@H]1P[C@@]1(O)[C@H](C)[C@@H]1S	145 ± 4	-203 ± 4  (addition)